Loss of hydrogen bromide, calculated (gas phase, no zero-point energy; products apart; closed-shell steps only; ±0.6 kcal/mol)

barrier, reaction energy in kcal/mol
- C=C=C/N=N/C(S)(Br)CN → Br.C=C=C/N=N/C(=S)CN: 39, +16
- O=C[C@@H]1NC[C@@]1(F)Br → Br.O=CC1=C(F)CN1: 62, +24
- C=C(Br)C1CCO1 → Br.C#CC1CCO1: 69, +36
- C=C(CSCO)C(C)Br → Br.C=CC(=C)CSCO: 50, +22
- CN[C@@](C)(N[SiH3])[C@@H](C)Br → Br.C=CC(C)(NC)N[SiH3]: 52, +24
- CCCC(C)(N)Br → Br.CC/C=C(/C)N: 24, +23